Calculated reactions, lowest barriers found (gas phase, no zero-point energy; products apart; machine-learned potential)

reaction, barrier, reaction energy (eV)
C=CC(O)O/C=C\OC(C)=O>>C=CC=O.CC(=O)OCC=O  1.58 ± 0.02  0.01 ± 0.02
C=CC(O)O/C=C\OC(C)=O>>C=CC=O.CC(=O)O/C=C\O  2.01 ± 0.02  0.28 ± 0.02
C=CC(O)O/C=C\OC(C)=O>>C=C=CO.CC(=O)OCC=O  2.57 ± 0.02  1.08 ± 0.02
C=CC(O)O/C=C\OC(C)=O>>C=C=O.C=CC(O)OCC=O  2.84 ± 0.02  1.32 ± 0.02
C=CC(O)O/C=C\OC(C)=O>>C=C=O.C=CC(O)O/C=C\O  3.14 ± 0.02  1.54 ± 0.02
C=CC(O)O/C=C\OC(C)=O>>C=CC(O)O/C=C\OC(=C)O  3.26 ± 0.02  1.13 ± 0.02
C#CC(C=C)O/C=C/CCl>>C#C/C=C/CC(C=O)CCl  1.18 ± 0.03  -0.96 ± 0.03
C#CC(C=C)O/C=C/CCl>>C=CC=C=CC(C=O)CCl  1.24 ± 0.03  -1.04 ± 0.03
C#CC(C=C)O/C=C/CCl>>C#C/C=C/C.O=C=CCCl  1.95 ± 0.03  0.00 ± 0.03
C#CC(C=C)O/C=C/CCl>>C=C=CC=C.O=C=CCCl  2.07 ± 0.03  0.00 ± 0.03
C#CC(C=C)O/C=C/CCl>>C=CC1=C=CC(CCCl)O1  3.14 ± 0.09  0.31 ± 0.03